Computed reactions and their energies (gas phase, no zero-point energy; relative to separate molecules; machine-learned potential, ±3 kJ/mol)

reaction, reaction energy (kJ/mol)
C=CCC#N.CNC>>CC(CC#N)N(C)C,-92
C=CCC#N.CNC>>C=CCC(=N)N(C)C,-54
C=CCC#N.CNC>>C=CCC(=N)CNC,-36
C=CC(=C)OC.N#Cc1ccncc1>>C=C[C@@]1(OC)C[C@@H]2C=C(C#N)[C@H]1C=N2,-2
C=CC(=C)OC.N#Cc1ccncc1>>COC1=CC[C@@H]2C=NC=C[C@]2(C#N)C1,-47
C=CC(=C)OC.N#Cc1ccncc1>>C=C(OC)[C@@H]1C[C@@H]2C=NC=CC2=C=N1,176